Lowest calculated barriers found (gas phase, electronic energies; products apart, ions in contact)

{
  "reactant": "NC(Cl)/C(=C/O)N=S",
  "reactions_kcal_mol": [
    {
      "product": "NC(Cl)/C(C=O)=N/S",
      "barrier": 3.3,
      "reaction_energy": -8.7,
      "error": 0.6,
      "type": "[1,5] hydrogen shift"
    },
    {
      "product": "Cl.N=C/C(=C/O)N=S",
      "barrier": 18.8,
      "reaction_energy": 12.1,
      "error": 2.1,
      "type": "loss of hydrogen chloride"
    },
    {
      "product": "N/C(Cl)=C(/C=O)NS",
      "barrier": 41.8,
      "reaction_energy": -14.9,
      "error": 2.1
    }
  ]
}


{
  "reactant": "C[C@H]1P(C)[C@@H]2C=C[C@@]1(F)C2",
  "reactions_kcal_mol": [
    {
      "product": "C/C=P/C.FC1=CC=CC1",
      "barrier": 43.9,
      "reaction_energy": 38.6,
      "error": 0.7,
      "type": "retro-[4+2] cycloaddition"
    },
    {
      "product": "C[C@H]1P(C)[C@H]2C=CC[C@@]12F",
      "barrier": 49.8,
      "reaction_energy": 5.2,
      "error": 2.1,
      "type": "[1,3] shift of a group"
    },
    {
      "product": "C=PC(C)C1(F)CC=CC1",
      "barrier": 54.7,
      "reaction_energy": 17.0,
      "error": 0.7
    },
    {
      "product": "C=C[C@@]1(F)C=C[C@@H](PC)C1",
      "barrier": 73.1,
      "reaction_energy": 16.4,
      "error": 0.7
    }
  ]
}


{
  "reactant": "NCS[C@]1(Cl)OC[C@H](N)C1=O",
  "reactions_kcal_mol": [
    {
      "product": "C=[NH2+].NC1COC(=S)C1=O.[Cl-]",
      "barrier": 14.5,
      "reaction_energy": 10.4,
      "error": 0.8
    },
    {
      "product": "N[C@H]1CO[C@@]2(Cl)SCN[C@@]12O",
      "barrier": 32.9,
      "reaction_energy": -7.2,
      "error": 0.8
    },
    {
      "product": "N[C@H]1CO[C@@]2(Cl)SCN[C@]12O",
      "barrier": 44.0,
      "reaction_energy": 2.6,
      "error": 0.8
    },
    {
      "product": "NC1COC(Cl)=C1O.NC=S",
      "barrier": 48.3,
      "reaction_energy": 19.0,
      "error": 0.8
    },
    {
      "product": "NCS[C@]1(Cl)OC[C@@H]2N[C@@]21O",
      "barrier": 63.2,
      "reaction_energy": 18.5,
      "error": 0.8
    },
    {
      "product": "N.NCSC1(Cl)OC=CC1=O",
      "barrier": 75.5,
      "reaction_energy": 10.7,
      "error": 0.8,
      "type": "loss of ammonia"
    }
  ]
}


{
  "reactant": "C=C[C@H]1[C@H]2N[C@@]12O",
  "reactions_kcal_mol": [
    {
      "product": "C=C/C=C/C(=N)O",
      "barrier": 19.0,
      "reaction_energy": -67.6,
      "error": 0.5
    },
    {
      "product": "C=CC(C=N)C=O",
      "barrier": 61.8,
      "reaction_energy": -52.1,
      "error": 0.6
    }
  ]
}